[1,5] hydrogen shift, calculated barrier and reaction energy (gas phase, no zero-point energy; closed-shell steps only; machine-learned potential)

(barrier, reaction energy; eV)
C=C=C(C)/N=C(\N)CCC | C=C/C(C)=N\C(=N)CCC | 1.04 ± 0.03 | -0.59 ± 0.03
N#C/N=N/SC1=CN=NC1 | N#C/N=N/SC1C=NN=C1 | 1.38 ± 0.03 | 0.01 ± 0.03
CC/C(N)=N\C(=O)F | C/C=C(N)\N=C(/O)F | 1.56 ± 0.02 | 0.97 ± 0.02
C=C(C=O)/C(C)=C(\C)S | C=C(S)/C(C)=C(\C)C=O | 1.59 ± 0.03 | 0.07 ± 0.03
CC(C=S)CC(O)=C=O | CC(C[S-])CC(=O)C#[O+] | 1.75 ± 0.09 | 1.10 ± 0.09
C#COC(=C=O)C1=C(F)C1N | C#CO/C(C=O)=C1C(N)=C/1F | 1.88 ± 0.03 | -0.95 ± 0.03
CNOC1([SiH3])CCN=N1 | C[N-]OC1([SiH3])CC[NH+]=N1 | 2.04 ± 0.03 | 1.56 ± 0.03
C=C/C(SC)=C(/C)F | C=C(F)/C(=C\C)SC | 2.87 ± 0.02 | 0.15 ± 0.02
CC/C=C/C(Cl)=C/P | C/C=C\C=C(\Cl)CP | 3.16 ± 0.03 | 0.01 ± 0.02
N#CCCCC(Br)c1ccc(F)cc1 | N#CCCCC(Br)=C1C=CC(F)C=C1 | 4.42 ± 0.04 | 1.23 ± 0.04